Computed reactant, transition state and product (gas phase, electronic energies; from a machine-learned potential, ±0.6 kcal/mol)

C=CCC(C)(C)CCl → C=CC.CC(C)=CCl (loss of propene)

21
reactant, positions in Å
C -0.92 1.17 2.42
C -0.91 0.06 1.68
C 0.30 -0.44 0.96
C 0.25 -0.28 -0.57
C 1.52 -0.86 -1.17
C -0.96 -1.01 -1.15
C 0.09 1.19 -0.96
Cl 1.44 2.23 -0.41
H -1.82 1.50 2.92
H -0.03 1.78 2.54
H -1.82 -0.52 1.59
H 1.19 0.08 1.33
H 0.44 -1.50 1.17
H 1.53 -0.75 -2.26
H 2.41 -0.37 -0.78
H 1.59 -1.93 -0.94
H -1.90 -0.58 -0.80
H -0.94 -2.06 -0.86
H -0.95 -0.96 -2.24
H 0.06 1.29 -2.05
H -0.81 1.61 -0.53

21
transition state, 60.4 kcal/mol above the reactant
C -0.96 1.24 1.74
C -0.83 -0.17 1.73
C 0.34 -0.68 1.18
C 0.27 -0.18 -0.72
C 1.60 -0.79 -1.11
C -0.93 -0.94 -1.26
C 0.10 1.22 -0.78
Cl 1.48 2.27 -0.60
H -1.92 1.66 2.03
H -0.11 1.80 2.15
H -1.72 -0.79 1.74
H 1.26 -0.14 1.39
H 0.47 -1.76 1.11
H 1.74 -0.68 -2.19
H 2.43 -0.29 -0.62
H 1.64 -1.85 -0.87
H -1.86 -0.48 -0.92
H -0.92 -1.97 -0.93
H -0.92 -0.93 -2.35
H -0.68 1.66 -1.38
H -0.73 1.46 0.54

21
product, 19.8 kcal/mol relative to the reactant
C -1.06 0.93 2.04
C -0.82 -0.54 1.91
C 0.38 -1.11 1.92
C 0.35 0.19 -1.46
C 1.63 -0.58 -1.38
C -0.87 -0.58 -1.86
C 0.24 1.49 -1.19
Cl 1.55 2.51 -0.69
H -1.65 1.14 2.93
H -0.12 1.47 2.11
H -1.70 -1.17 1.80
H 1.28 -0.52 2.02
H 0.50 -2.18 1.82
H 1.89 -0.97 -2.37
H 2.46 0.03 -1.03
H 1.51 -1.43 -0.72
H -1.76 0.05 -1.89
H -1.04 -1.40 -1.16
H -0.73 -1.02 -2.85
H -0.70 2.03 -1.26
H -1.61 1.31 1.19

Changing bonds at start, saddle and product (Å; atoms numbered as listed): C3–C4 1.54, 1.96, 3.62; C7–H21 1.09, 1.59, 3.02; C1–H21 2.98, 1.24, 1.09